Loss of formic acid, calculated reaction energy and barrier (gas phase, electronic energies; products apart; closed-shell steps only; from a machine-learned potential)

(reaction energy, barrier; kcal/mol)
CCC(=O)N(C)OCO>>CC/C(O)=N\C.O=CO  -31.1 ± 0.6  52.4 ± 0.6
C=CC(N)(OO)C(O)O>>C/C=C(/N)OO.O=CO  +1.3 ± 0.6  45.3 ± 0.7
C=C(OOCO)C1(O)CSC1>>CC(=O)C1(O)CSC1.O=CO  -83.4 ± 0.8  7.7 ± 0.8
C[C@H]1OCC[C@]1(C)C(=O)O>>CC1=C(C)OCC1.O=CO  +22.8 ± 0.4  73.5 ± 0.4
C=CC(N)(OO)C(O)O>>C/C=C(\N)OO.O=CO  +1.6 ± 0.6  44.4 ± 0.7